Hydrogen shift, calculated (electronic energies, gas phase; closed-shell steps only; ±0.5 kcal/mol)

reaction energy, barrier in kcal/mol
CC[C@H]1[C@@H]2NCNN12 | CC[C-]1C2NC[NH2+]N12 | 62 | 70
NCN1OCC1Br | NCN1[OH+]C[C-]1Br | 72 | 86
CC1=CN2[SiH2]C12 | C[C@H]1C=[N+]2[SiH-][C@H]12 | 16 | 45
C[C@H]1[C@H](N)C=C(C=O)N1C | CC1C(N)=C/C(=C/[O-])[NH+]1C | 21 | 57
C/N=C(/CCN)c1ccc(N)cc1 | C/N=C(/CCN)C1=CCC(=N)C=C1 | 28 | 82
C=NCC1COC1 | C=NC[C-]1C[OH+]C1 | 84 | 87